Loss of ethylene, calculated (gas phase, electronic energies; products apart; closed-shell steps only; ±0.7 kcal/mol)

(barrier, reaction energy; kcal/mol)
C=CC1OCC=C1SCC>>C=C.CCSc1ccoc1  60.0  +7.2
C/C=C(\N)C(Cl)NCC>>C/C=C(\N)C(N)Cl.C=C  79.4  +24.8
CCCC(CN)=C(C)C>>C=C.C=C(CN)C(C)C  60.7  +26.7
C/C=C(/CCC)C(C)[SiH3]>>C=C.C=C(CC)C(C)[SiH3]  59.0  +25.3
CCCC#CC(=O)N1CC1>>C=C.C=C=CC(=O)N1CC1  58.9  +24.2
C=CC(F)(CN)/C(C)=C/N>>C/C(C=N)=C(\F)CN.C=C  99.4  +23.8